Computed reactions and their energies (gas phase, no zero-point energy; products apart; ±3 kJ/mol)

CN[C@:1]1(CF)[CH2:2][C@@:3]1(CN)[SH:4]>>CN[C:1](CF)([C:3](CN)=[CH2:2])[SH:4]
broken C1-C2, C3-S4; formed C1-S4
reaction energy -5 kJ/mol

CN[C@@]1(CF)[CH2:1][C@:2]1(CN)[SH:3]>>CNC(CF)([CH3:1])[C:2](CN)=[S:3]
broken C1-C2, S3-H4; formed C1-H4
reaction energy -33 kJ/mol

CN[C@]1(CF)[CH2:1][C@:2]1(S)[CH2:3]N>>CNC(CF)([CH3:1])/[C:2](S)=[CH:3]/N
broken C1-C2, C3-H4; formed C1-H4
reaction energy -45 kJ/mol

CN[C@]1(CF)[CH2:1][C@@:2]1(CN)[SH:3]>>CNC1(CF)[CH:1]=[C:2]1CN.[SH2:3]
broken C1-H4, C2-S3; formed S3-H4
reaction energy 187 kJ/mol

CN[C@]1(CF)C[C@:1]1([SH:2])[CH2:3]N>>CNC1(CF)C/[C:1]1=[CH:3]/N.[SH2:2]
broken C1-S2, C3-H4; formed S2-H4
reaction energy 118 kJ/mol

C[C:1]1(C)[S:2]C[C:3]1(Br)[Cl:4]>>C[C:1](C)([C:3]1(Br)C[S:2]1)[Cl:4]
broken C1-S2, C3-Cl4; formed C1-Cl4, S2-C3
reaction energy 0 kJ/mol

CC1(C)S[CH2:1][C:2]1(Cl)[Br:3]>>CC1(C)S[CH:1]=[C:2]1Cl.[BrH:3]
broken C1-H4, C2-Br3; formed Br3-H4
reaction energy 74 kJ/mol

C[C:2]1([CH3:1])C(Cl)(Br)C[S:3]1>>C[C:2](C(Cl)(Br)C[SH:3])=[CH2:1]
broken C1-H4, C2-S3; formed S3-H4
reaction energy 23 kJ/mol

CC1(C)S[CH2:1][C:2]1(Br)[Cl:3]>>CC1(C)S[CH:1]=[C:2]1Br.[ClH:3]
broken C1-H4, C2-Cl3; formed Cl3-H4
reaction energy 66 kJ/mol

C[C:1]1([CH3:2])SC[C:3]1(Cl)Br>>C[C:1](SC[CH:3](Cl)Br)=[CH2:2]
broken C1-C3, C2-H4; formed C3-H4
reaction energy 25 kJ/mol